Calculated relative energies of isomers, kcal/mol (gas phase, no zero-point energy; best shapes found; from a machine-learned potential, ±0.6 kcal/mol)

isomer,energy
C/C(C#N)=C\C1CS1,0.0
C=C(C#N)/C=C/SC,2.2
C=C(C#N)C(C)C=S,4.8
CSC1C=C(C#N)C1,13.7

isomer,energy
C=C(C)SC/C=C\C=O,0.0
C=CC(C=O)SC(=C)C,4.0
CC1(C)S[C@H]2C(O)=C[C@H]21,5.7
CC(=S)C[C@H]1C=C[C@@H]1O,13.4
C=C(C)S[C@@H]1C=C[C@H]1O,18.8
C=C(C)S[C@@H]1C[C@H]2O[C@H]21,30.1

isomer,energy
NC1CNC1=S,0.0
N=CC1(N)CS1,1.2
NC1NCC1=S,16.7
NC1(C=S)CN1,18.7
NC1(S)C=NC1,19.6
N[C@@]12CN[C@@H]1S2,19.9
NC1=CNC1S,23.3
[CH]NCC(N)=S,33.3
N[C@]12CN1[C@@H]2S,37.3
[NH2+]=C1CNC1[S-],44.4

isomer,energy
NCCC(=O)CCC(=O)O,0.0
C=CC(O)OC(=O)CCN,20.0
NCCC(=O)OC/C=C/O,23.6
C[C@@H]1O[C@@H]1OC(=O)CCN,33.5
C=C[C@@H](O)O[C@@]1(O)CCN1,46.7
C=CC(O)O/C(O)=C\CN,49.0

isomer,energy
O=C1NC(Cl)CN1O,0.0
OC1=NC(Cl)CN1O,15.3
ON1CC=NC1(O)Cl,24.9
O[C@@]12N[C@H](Cl)CN1O2,27.4

isomer,energy
O=CNC1(O)CCCO1,0.0
O=C/N=C(\O)CCCO,7.5
O=C(CCCO)/N=C\O,7.7
O/C=N\C(O)=C\CCO,22.9

isomer,energy
C=CC(=C)C(F)(F)F,0.0
FC(F)(F)C1=CCC1,8.7
C=CC1(F)CC1(F)F,29.8
FC/C=C1/CC1(F)F,39.5

isomer,energy
O=C1ONC[C@@H]2CCC[C@@H]12,0.0
CC1=C(C(=O)ON)CCC1,0.3
C=C1CCCC1C(=O)ON,6.3
C=CC(C(=C)C)C(=O)ON,24.0
C=C1CCC/C1=C(/O)ON,27.6
NO[C@@H]1OCC2=CCC[C@H]21,28.2

isomer,energy
C=C/C=C\ON=O,0.0
C=C/C=C\[N+](=O)[O-],1.5
[O-][N+]1=CC=CCO1,4.3
C=C=C/C=[N+](/[O-])O,22.9
C=CC=C=[N+]([O-])O,39.2

isomer,energy
CC(C)=C/C=C/Cl,0.0
C=C/C=C(/C)CCl,1.7
C=C(C)/C=C\CCl,4.7